Loss of methane: 6 computed examples (gas phase, electronic energies; closed-shell steps only)

barrier in kcal/mol
CC(=O)C1=C(O)OCC1O → C.O=C=C1C(=O)OCC1O: 58.8 ± 0.4
CCC/C(=C/O)C(C)(O)O → C.CCC/C(=C/O)C(=O)O: 62.2 ± 0.4
CC(=C1CCC1)C(C)N → C.CC(C=N)=C1CCC1: 74.0 ± 2.1
COC(O)C(C)(O)O → C.COC(O)C(=O)O: 86.9 ± 0.3
CC#C[C@@H](OC)[C@@H](C)N → C.CC#CC(C=N)OC: 90.5 ± 2.1
CC(CO)NC#CCl → C.OC/C=N/C#CCl: 97.5 ± 0.6